Calculated reactions (gas phase, no zero-point energy; relative to separate molecules; closed-shell steps only)

product, barrier (kJ/mol)

From CC(F)(CO)CF
C=C(CO)CF.F	246 ± 2
C/C(=C\F)CO.F	252 ± 2
C/C(=C\O)CF.F	265 ± 2
C/C(=C/O)CF.F	266 ± 2
CCC(F)(F)CO	379 ± 2
CC(F)(C=O)CF.[H][H]	402 ± 2
C=C(F)CO.CF	404 ± 9
C=O.CC(F)CF	426 ± 2

From CSC(C)=C=NCOS
C=[O+][S-].CSC(C)C#N	161 ± 3
C=O.CSC(C)(S)C#N	174 ± 3
C=S.CC#CNCOS	211 ± 3

From CB1SC[C@]2(N)C[C@H]12
CB1CCC(=N)CS1	204 ± 2
CB1S[CH-][C@]2([NH3+])C[C@H]12	300 ± 2
CSB(C)C1CC1=N	444 ± 2

From S=C1C2C(=S)N12
S=C=CN=C=S	42 ± 2

From CCC/C(=N/O)PCC
CCCC1N(O)P1CC	231 ± 9
CCC/C(=[NH+]/[O-])PCC	234 ± 3
CCCC#[N+][O-].CCP	254 ± 3
CC.CCCC(=P)N=O	294 ± 3
C.C=P/C(CCC)=N\O	405 ± 9

From OC(S)/C(S)=C/F
F/C=C(\S)C=S.O	157 ± 2
O=C/C(S)=C/F.S	184 ± 2
O[C@H]1S[C@]1(S)CF	227 ± 2
O[C@H]1[C@@H](F)C1(S)S	289 ± 9
OC(S)=C=CF.S	368 ± 2

From O[C@H](CF)[C@@]1(Cl)CN1
Cl.OC(CF)C1=NC1	165 ± 2
N=C(CCl)C(O)CF	237 ± 2
C/N=C(\Cl)C(O)CF	270 ± 2
F/C=C/C1(Cl)CN1.O	334 ± 2

From CC1(O)CCS1.O=C1C=CC=N1
CC(=O)CCSC1C=CC(=O)N1	20 ± 4
CC1(O)CC=[S+]1.[O-]c1ccc[nH]1	148 ± 9

From C=C1CCS[C@H]1[C@H](N)F
C=C1CCSC1C=N.F	180 ± 3
C/C(=C\C(N)F)CC=S	314 ± 3
C=C1CCSC1.N=CF	415 ± 3

From C=C(O)C1CCOCO1
CC(=O)C1CCOCO1	249 ± 2
C/C(O)=C/CCOC=O	278 ± 2
[CH]OCCC(O)C(=C)O	318 ± 2
C=C(O)/C=C/COCO	341 ± 2
C=C=C1CCOCO1.O	369 ± 2
C#CC1CCOCO1.O	386 ± 2
C1COCOC1.C=C=O	453 ± 2

From C=C1CC(N)(N)OC1C
C=C(CC(=N)N)C(C)O	164 ± 3
C/C=C(\CN)CC(N)=O	234 ± 3
C=C1C=C(N)OC1C.N	262 ± 3
C=CC(=C)CC(N)(N)O	286 ± 3
C=C(CC(N)=O)C(C)N	318 ± 3
C[C@H]1O[C@]2(N)C[C@@]1(C)N2	385 ± 3

From CC1=NC(CO)=C(C)C(C)[SiH2]1
C[C@H]1N=C(CO)[C@]2(C)[C@H](C)[Si@H]12	222 ± 3
CC1=C[SiH2]C(C)(C)N=C1CO	230 ± 3
C=O.CC1=C=N[C@H](C)[SiH2][C@@H]1C	289 ± 3
C=O.CC1=CN=C(C)[SiH2]C1C	436 ± 3